Lowest calculated barriers found (gas phase, electronic energies; ±0.04 eV)

Reactions of Sc1ccc(Cc2ccccc2)s1
  C1=C(Cc2ccccc2)S[C@H]2S[C@@H]12   Ea = 2.09 eV   ΔE = +0.57 eV
  S=C=C/C=C(\S)Cc1ccccc1   Ea = 2.82 eV   ΔE = +1.44 eV